Computed reactions, easiest found (gas phase, electronic energies; products apart; closed-shell steps only; from a machine-learned potential)

{
  "reactant": "CNC(C)/C(P)=N/N",
  "reactions_kcal_mol": [
    {
      "product": "CNC(C)C#[N+][NH-].P",
      "reaction_energy": 46,
      "barrier": 64,
      "error": 1
    },
    {
      "product": "CN/C(C)=C(\\P)NN",
      "reaction_energy": 9,
      "barrier": 70,
      "error": 1,
      "type": "[1,3] hydrogen shift"
    }
  ]
}
{
  "reactant": "NCBC#CO",
  "reactions_kcal_mol": [
    {
      "product": "NCBC=C=O",
      "reaction_energy": -37,
      "barrier": 12,
      "error": 1,
      "type": "[1,3] hydrogen shift"
    },
    {
      "product": "C=[NH+][BH2-]C#CO",
      "reaction_energy": 1,
      "barrier": 47,
      "error": 1
    },
    {
      "product": "OC1=CBCN1",
      "reaction_energy": -50,
      "barrier": 79,
      "error": 1
    }
  ]
}
{
  "reactant": "S=C1COC1CCl",
  "reactions_kcal_mol": [
    {
      "product": "ClC[C@]12OC[C@H]1S2",
      "reaction_energy": 5,
      "barrier": 48,
      "error": 1
    },
    {
      "product": "ClC[C@H]1O[C@@H]2S[C@H]12",
      "reaction_energy": 3,
      "barrier": 49,
      "error": 1
    },
    {
      "product": "C=COCC(=S)Cl",
      "reaction_energy": -1,
      "barrier": 57,
      "error": 1
    },
    {
      "product": "ClC[C@H]1S[C@@]12CO2",
      "reaction_energy": 8,
      "barrier": 57,
      "error": 2
    },
    {
      "product": "ClC[C@H]1O[C@@]12CS2",
      "reaction_energy": 8,
      "barrier": 58,
      "error": 2
    },
    {
      "product": "S=C1COC(Cl)C1",
      "reaction_energy": -23,
      "barrier": 63,
      "error": 1
    },
    {
      "product": "C=C1OCC1=S.Cl",
      "reaction_energy": 12,
      "barrier": 65,
      "error": 1,
      "type": "loss of hydrogen chloride"
    },
    {
      "product": "OCC(=S)/C=C/Cl",
      "reaction_energy": -10,
      "barrier": 66,
      "error": 1
    },
    {
      "product": "OCC(=S)/C=C\\Cl",
      "reaction_energy": -11,
      "barrier": 66,
      "error": 1
    }
  ]
}
{
  "reactant": "COC=C=CCNN",
  "reactions_kcal_mol": [
    {
      "product": "C=C/C=C/OC.N=N",
      "reaction_energy": -1,
      "barrier": 48,
      "error": 1
    },
    {
      "product": "C#CCCNN.C=O",
      "reaction_energy": 12,
      "barrier": 54,
      "error": 1,
      "type": "loss of formaldehyde"
    },
    {
      "product": "COC=C=CC=N.N",
      "reaction_energy": -15,
      "barrier": 67,
      "error": 1,
      "type": "loss of ammonia"
    }
  ]
}
{
  "reactant": "CCNCC/C=C\\F",
  "reactions_kcal_mol": [
    {
      "product": "C=C.NCC/C=C\\F",
      "reaction_energy": 20,
      "barrier": 71,
      "error": 1,
      "type": "loss of ethylene"
    },
    {
      "product": "C[C@H]1NCCC[C@@H]1F",
      "reaction_energy": -27,
      "barrier": 96,
      "error": 1
    },
    {
      "product": "C[C@H]1NCC[C@@H]1CF",
      "reaction_energy": -19,
      "barrier": 99,
      "error": 1
    }
  ]
}
{
  "reactant": "C[C@]1(Cl)O[SiH2]C[C@H](N)O1",
  "reactions_kcal_mol": [
    {
      "product": "CC1(Cl)OC=C[SiH2]O1.N",
      "reaction_energy": 19,
      "barrier": 66,
      "error": 1,
      "type": "loss of ammonia"
    },
    {
      "product": "C=C(Cl)O[SiH2]CC(N)O",
      "reaction_energy": 23,
      "barrier": 74,
      "error": 1
    },
    {
      "product": "C[SiH2]OC(C)(Cl)OC=N",
      "reaction_energy": 13,
      "barrier": 82,
      "error": 1
    }
  ]
}